Computed reactions, easiest found (gas phase, electronic energies; products apart; closed-shell steps only; from a machine-learned potential)

CN/N=C(F)\N=N\F
- C/N=N/C(F)=N\NF: barrier 0.92 ± 0.02 eV, energy change 0.63 ± 0.03 eV  ([1,5] hydrogen shift)

* * *

CC1=C(C)[C@@]2(SCl)C[C@@H]12
- CC1=CCC(SCl)=C1C: barrier 0.77 ± 0.09 eV, energy change -1.91 ± 0.03 eV  (ring opening)
- C=C/C(C)=C(/C)[C]SCl: barrier 0.90 ± 0.03 eV, energy change -0.33 ± 0.03 eV
- C=C1CCC(SCl)=C1C: barrier 2.75 ± 0.03 eV, energy change -1.80 ± 0.03 eV

* * *

CN1C(=O)[C@@H]2C[C@@H]([C@H]2F)P1O
- CN1C(O)=C2C[C@@H]([C@H]2F)P1O: barrier 3.16 ± 0.03 eV, energy change 2.48 ± 0.04 eV  ([1,3] hydrogen shift)
- CN(P=O)C(=O)[C@@H]1CC[C@H]1F: barrier 3.19 ± 0.03 eV, energy change 0.14 ± 0.03 eV
- CN1C(=O)C2=CC(C2)P1O.F: barrier 3.61 ± 0.04 eV, energy change 2.47 ± 0.03 eV  (loss of hydrogen fluoride)

* * *

N=C=C=C(Br)OC=S
- [NH-]C1=C=C(Br)OC=[S+]1: barrier 0.91 ± 0.03 eV, energy change 0.88 ± 0.03 eV  (ring closure (ring of 6))
- N=C=C(C=S)C(=O)Br: barrier 0.97 ± 0.03 eV, energy change -1.87 ± 0.02 eV  ([1,3] shift of a group)
- N=C(C#CBr)SC=O: barrier 1.04 ± 0.03 eV, energy change -0.61 ± 0.02 eV  ([3,3] sigmatropic shift)
- N=C=C=C(Br)SC=O: barrier 1.29 ± 0.03 eV, energy change -0.55 ± 0.02 eV  ([1,3] shift of a group)

* * *

CC[C@@H](ON)[C@@H](C)CSC
- CC/C=C(\C)CSC.NO: barrier 2.87 ± 0.03 eV, energy change 0.70 ± 0.03 eV
- C/C=C\C(C)CSC.NO: barrier 3.15 ± 0.03 eV, energy change 0.74 ± 0.03 eV
- C=C(C)C(CC)ON.CS: barrier 3.33 ± 0.03 eV, energy change 0.90 ± 0.03 eV  (loss of methanethiol)

* * *

C=C(C)C(N)(C=O)CC
- C=C.CC(C)=C(N)C=O: barrier 2.25 ± 0.03 eV, energy change 0.73 ± 0.03 eV  (loss of ethylene)
- CC/C(N)=C(\C)CC=O: barrier 2.43 ± 0.03 eV, energy change -0.27 ± 0.03 eV  ([1,3] shift of a group)
- C=C(C)[C@@]1(CC)N[C@@H]1O: barrier 2.56 ± 0.03 eV, energy change 0.72 ± 0.03 eV
- C=C=C.CC/C(N)=C\O: barrier 2.88 ± 0.03 eV, energy change 1.99 ± 0.03 eV
- C#CC.CC/C(N)=C/O: barrier 2.90 ± 0.03 eV, energy change 1.73 ± 0.03 eV
- C=C(C)/C(N)=C/C.C=O: barrier 2.93 ± 0.03 eV, energy change 0.98 ± 0.03 eV  (loss of formaldehyde)
- C=C1COCC1(N)CC: barrier 3.43 ± 0.09 eV, energy change 0.14 ± 0.03 eV
- C=CC.CCC(=N)C=O: barrier 4.45 ± 0.03 eV, energy change 0.79 ± 0.03 eV  (loss of propene)

* * *

C[C@@H]1C(S)=C[C@H](C)ON1C
- C/N=C(C)/C(S)=C\C(C)O: barrier 2.73 ± 0.09 eV, energy change -0.92 ± 0.03 eV
- C=N[C@H](C)/C(S)=C\[C@H](C)O: barrier 2.79 ± 0.03 eV, energy change -0.86 ± 0.03 eV

* * *

C=N[C@@H]1[C@@H](C)CN1C=S
- CC1/C=N/CS/C=N\C1: barrier 1.52 ± 0.03 eV, energy change 0.20 ± 0.03 eV  ([3,3] sigmatropic shift)
- C/N=C/C(C)CN=C=S: barrier 2.06 ± 0.03 eV, energy change -0.79 ± 0.03 eV
- C=CCN(C=S)/C=N/C: barrier 2.59 ± 0.03 eV, energy change -0.33 ± 0.03 eV